Computed reactions and their energies (electronic energies, gas phase; products apart; closed-shell steps only; machine-learned potential, ±0.02 eV)

**CC(C)C/C=C\F**
- C=CC.C=CCF: reaction energy 1.18 eV  (loss of propene)
- CC1CC=CC1.F: reaction energy -0.16 eV  (loss of hydrogen fluoride)
- C.C=CC/C=C\F: reaction energy 0.99 eV  (loss of methane)
- C=C(F)CC(C)C: reaction energy -0.16 eV
- C[C@@H]1CC[C@@H](F)C1: reaction energy -0.75 eV

---

**BCC1=C=CCOC1**
- BCC#CC=C.C=O: reaction energy 0.07 eV  (retro-[4+2] cycloaddition)
- BCC(=C)C#C.C=O: reaction energy 0.20 eV  (retro-[4+2] cycloaddition)

---

**CN[C@@H](C)S[C@@H](Cl)[SiH2]C**
- C/C=N/C.C[SiH2]C(S)Cl: reaction energy 0.84 eV
- C/C=N\C.C[SiH2]C(S)Cl: reaction energy 0.99 eV